Calculated relative energies of isomers, kcal/mol (gas phase, electronic energies; best shapes found)

isomer,energy
C/C=N/C(C)(C)SN,0.0
C/C=N/CC(C)SN,2.4 ± 0.6
C=C(CNCC)SN,11.1 ± 0.6
CCN1CC1(C)SN,19.1 ± 0.6

---

isomer,energy
C[C@@H]1OC=NC[C@@]1(C)F,0.0
C[C@@]1(F)C=NC[C@@]1(C)O,3.8 ± 0.7
C[C@@H]1OCN=C[C@]1(C)F,9.8 ± 0.6
C=NCC(C)(F)C(C)=O,10.7 ± 0.6
C=C1ON(C)CC1(C)F,48.7 ± 0.6

---

isomer,energy
C/C=C(\C)COC=O,0.0
C[C@@H]1[C@H]2OC[C@]1(C)O2,24.1 ± 0.4
C[C@@H]1[C]OC[C@]1(C)O,48.6 ± 0.4

---

isomer,energy
CN1C(=O)C(C)(C)C1=O,0.0
COC1=NC(=O)C1(C)C,28.3 ± 0.6
CC(=O)C1(C)C(=O)N1C,41.3 ± 0.6
CN1C(=O)[C@@]2(C)C[C@@]12O,41.7 ± 0.6
C/N=C(\OC)C(C)=C=O,44.7 ± 0.6

---

isomer,energy
SCC1C=CCCC1,0.0
C=CC(C)/C=C/CS,21.3 ± 0.6
S/C=C\CC1CCC1,24.7 ± 0.6
SC/C=C/C1CCC1,25.7 ± 0.6

---

isomer,energy
O=C/C=C\c1cccc(C2CCC2)c1,0.0
O=C1CC=C2C=CC=C(C3CCC3)C12,8.3 ± 0.6
O=C=C/C=C1/C=CC=C(C2CCC2)C1,25.8 ± 0.6

---

isomer,energy
C1COC2(CO1)OCCS2,0.0
C=CSC(=O)COCCO,10.7 ± 0.7
C=CSC1(O)COCCO1,11.9 ± 0.7
C=COCC(O)(O)SC=C,18.4 ± 0.7

---

isomer,energy
CC1C=C1/N=C(\[C]N)CCF,0.0
CC1C=C1N(C#CN)CCF,1.6 ± 0.8
CC1C=C1N([C]C=N)CCF,14.9 ± 0.8

---

isomer,energy
C=C1C(F)=CC1C=C=O,0.0
O=C=CCC1=CC=C1F,37.4 ± 0.6
C#COC1(F)C=CC1=C,37.6 ± 0.6
C#CO/C(F)=C\C=C=C,45.6 ± 0.6
C#COC1=CC=C1CF,78.8 ± 0.6

---

isomer,energy
CC[C@@]1(F)OC[C@H](C)[C@@H]1CO,0.0
CC/C(F)=C(\CO)C(C)CO,21.2 ± 0.8
CC[C@@H](F)[C@@]1([C@H](C)CO)CO1,32.4 ± 0.8